Reactions found by calculation (gas phase, no zero-point energy; relative to separate molecules; closed-shell steps only; from a machine-learned potential, ±3 kJ/mol)

reactant: CCC1(Cl)[CH:2]=[CH:3]1.NOC(Br)[PH2:1]
product: CC[C@@]1(Cl)[C@@H:2]([PH:1][C@@H](Br)ON)[CH2:3]1
bonds: broken P1–H4; formed P1–C2, H4–C3
barrier: 169 kJ/mol
reaction energy: -206 kJ/mol